Calculated reactions, lowest barriers found (gas phase, electronic energies; products apart; machine-learned potential, ±0.6 kcal/mol)

{
 "reactant": "C=C=C=CN(CC)N=N",
 "reactions_kcal_mol": [
  {
   "product": "C=C=C/C=N\\CC.N#N",
   "reaction_energy": -66,
   "barrier": 26,
   "type": "loss of nitrogen"
  },
  {
   "product": "C=C.C=C=C/C=N/N=N",
   "reaction_energy": 16,
   "barrier": 61,
   "type": "loss of ethylene"
  }
 ]
}